Computed activation energies (electronic energies, gas phase; relative to separate molecules; closed-shell steps only; machine-learned potential)

reactant: CO[NH:1][CH2:2][NH2:3]
product: CO[N:1]=[CH2:2].[NH3:3]
bonds: broken N1–H4, C2–N3; formed N3–H4
barrier: 231 ± 1 kJ/mol

reactant: CO[NH:1][CH2:2]N
product: CO[NH-:1].[NH2+]=[CH2:2]
bonds: broken N1–C2
barrier: 278 ± 8 kJ/mol

reactant: C[O:1][NH:2][CH2:3][NH2:4]
product: C[O:1][CH2:3][NH:2][NH2:4]
bonds: broken O1–N2, C3–N4; formed O1–C3, N2–N4
barrier: 328 ± 2 kJ/mol


reactant: C=[C:1]=C1CCC(C)(Cl)[CH2:2][CH2:3][S:4]1
product: C=[CH:1]C(CCC(C)(Cl)[CH:2]=[CH2:3])=[S:4]
bonds: broken C2–H5, C3–S4; formed C1–H5
barrier: 202 ± 3 kJ/mol

reactant: C=C=C1CC[C:1]([CH3:2])([Cl:3])CCS1
product: C=C=C1CC[C:1](=[CH2:2])CCS1.[ClH:3]
bonds: broken C1–Cl3, C2–H4; formed Cl3–H4
barrier: 208 ± 3 kJ/mol

reactant: C=C=C1C[CH2:1][C:2](C)([Cl:3])CCS1
product: C=C=C1C[CH:1]=[C:2](C)CCS1.[ClH:3]
bonds: broken C1–H4, C2–Cl3; formed Cl3–H4
barrier: 216 ± 3 kJ/mol

reactant: CC1(Cl)CC[C:2](=C=[CH2:1])[S:4][CH2:3]C1
product: CC(Cl)(CC[C:2]#C[CH3:1])C[CH:3]=[S:4]
bonds: broken C2–S4, C3–H5; formed C1–H5
barrier: 258 ± 3 kJ/mol

reactant: C=C=C1CCC(C)(Cl)[CH2:1][CH2:2][S:3]1
product: C=C=C(CCC(C)(Cl)[CH:1]=[CH2:2])[SH:3]
bonds: broken C1–H4, C2–S3; formed S3–H4
barrier: 316 ± 3 kJ/mol


reactant: CC#CCCN([SH:1])[NH:2]C(C)O
product: CC#CCCN([S-:1])[NH2+:2]C(C)O
bonds: broken S1–H3; formed N2–H3
barrier: 135 ± 3 kJ/mol

reactant: CC#CCCN(S)N[CH:1]([CH3:2])[OH:3]
product: CC#CCCN(S)N[CH:1]=[O:3].[CH4:2]
bonds: broken C1–C2, O3–H4; formed C2–H4
barrier: 358 ± 3 kJ/mol


reactant: NC1=C[O:1][N:2]1S
product: N/C(C=[O:1])=[N:2]\S
bonds: broken O1–N2
barrier: 25 ± 2 kJ/mol


reactant: Cn1c(N)[cH:1]oc1=N.S=C/C(Br)=[CH:2]/Cl
product: CN1C(=N)O[C@@H:1]([C@@H:2](Cl)/C(Br)=C\[S-])C1=[NH2+]
bonds: formed C1–C2
barrier: 14 ± 4 kJ/mol

reactant: Cl/[CH:3]=C(\Br)C=[S:2].N=c1occ(N)n1[CH3:1]
product: N=c1occ(N)n1[CH2:1][CH:3](Cl)/C(Br)=C\[SH:2]
bonds: broken C1–H4; formed C1–C3, H4–S2
barrier: 147 ± 4 kJ/mol


reactant: C/[CH:1]=N\C(N)=[S:2].O=C1C[C:3](=O)[CH2:4]1
product: C[CH:1]1/N=C(/N)[S:2][C:3](=O)CC(=O)[CH2:4]1
bonds: broken C3–C4; formed C1–C4, S2–C3
barrier: 155 ± 4 kJ/mol